Calculated reaction path (gas phase, electronic energies; from a machine-learned potential, ±3 kJ/mol)

NCC=C=CC1CCC1 → C#CCC1CCC1.C=N

Start (Å)
C -1.263 0.344 0.779
C -1.145 -0.932 0.506
C -0.981 -2.197 0.217
C -0.816 1.438 -0.139
C 0.452 2.250 0.244
C 0.799 2.307 -1.260
C -0.128 1.090 -1.473
C 0.270 -2.981 0.553
N 1.353 -2.241 1.176
H -1.698 0.640 1.729
H -1.776 -2.734 -0.290
H -1.641 2.131 -0.316
H 0.318 3.186 0.780
H 1.152 1.616 0.788
H 1.845 2.206 -1.542
H 0.390 3.202 -1.726
H 0.419 0.151 -1.385
H -0.745 1.058 -2.369
H 0.648 -3.438 -0.363
H -0.002 -3.808 1.212
H 1.015 -1.789 2.016
H 1.648 -1.491 0.563

Saddle point (Å), 219 kJ/mol above the start
C -0.988 0.079 0.856
C -1.671 -0.982 0.265
C -1.604 -2.179 -0.090
C -0.551 1.245 -0.000
C 0.711 2.033 0.425
C 1.060 2.175 -1.073
C 0.134 0.973 -1.356
C 0.205 -2.759 0.575
N 0.932 -1.741 1.049
H -1.352 0.370 1.842
H -2.131 -2.993 -0.539
H -1.380 1.939 -0.145
H 0.574 2.939 1.012
H 1.417 1.379 0.936
H 2.106 2.093 -1.360
H 0.651 3.095 -1.488
H 0.685 0.032 -1.329
H -0.483 0.992 -2.252
H 0.468 -3.216 -0.373
H -0.229 -3.421 1.314
H 0.037 -0.669 1.125
H 1.522 -1.374 0.304

Product (Å), +85 kJ/mol from the start
C -0.933 -0.103 1.073
C -1.887 -1.029 0.465
C -2.669 -1.775 -0.072
C -0.710 1.133 0.216
C 0.409 2.108 0.640
C 0.734 2.308 -0.857
C 0.009 0.972 -1.142
C 1.265 -2.860 -0.184
N 1.970 -1.957 0.368
H -1.299 0.189 2.060
H -3.368 -2.429 -0.530
H -1.649 1.670 0.080
H 0.132 2.981 1.230
H 1.210 1.569 1.146
H 1.779 2.389 -1.142
H 0.183 3.152 -1.270
H 0.703 0.133 -1.104
H -0.604 0.899 -2.037
H 1.666 -3.799 -0.565
H 0.197 -2.694 -0.290
H 0.024 -0.612 1.214
H 2.949 -2.237 0.401

Bond lengths, start to saddle to product (Å; atoms in order): C3-C8 1.51, 2.01, 4.08; N9-H21 1.01, 1.40, 2.51; C1-H21 3.36, 1.30, 1.09